Calculated reaction path (electronic energies, gas phase; machine-learned potential, ±0.4 kcal/mol)

COC(C)CC1CCC1 → C=CCC1CCC1.CO (loss of methanol)

Start (Å)
C 1.3 0.3 -2.6
O 1.0 -0.1 -1.3
C -0.3 -0.7 -1.2
C -0.3 -2.1 -1.9
C -0.6 -0.8 0.3
C -0.6 0.5 1.0
C -1.0 0.5 2.5
C 0.1 1.7 2.7
C 0.7 1.2 1.4
H 0.5 1.0 -3.0
H 1.5 -0.5 -3.3
H 2.2 0.9 -2.6
H -1.0 -0.0 -1.7
H -1.3 -2.5 -1.7
H 0.4 -2.7 -1.4
H -0.1 -2.0 -2.9
H -1.6 -1.3 0.4
H 0.2 -1.5 0.7
H -1.2 1.2 0.5
H -0.6 -0.4 3.0
H -2.0 0.7 2.8
H 0.7 1.6 3.6
H -0.4 2.6 2.6
H 1.5 0.5 1.6
H 1.1 2.0 0.7

Saddle point (Å), 68.3 kcal/mol above the start
C 1.6 0.5 -2.2
O 1.3 -0.5 -1.2
C -0.5 -1.1 -1.2
C -0.1 -2.3 -1.7
C -0.8 -0.9 0.3
C -0.8 0.5 0.8
C -1.3 0.7 2.3
C -0.2 1.8 2.4
C 0.5 1.1 1.2
H 1.3 1.4 -1.9
H 1.2 0.2 -3.1
H 2.7 0.5 -2.3
H -0.8 -0.3 -1.8
H -0.2 -3.2 -1.1
H 1.1 -1.6 -1.6
H -0.3 -2.5 -2.8
H -1.9 -1.3 0.3
H -0.2 -1.6 0.9
H -1.3 1.2 0.1
H -1.0 -0.2 2.9
H -2.3 1.0 2.4
H 0.4 1.8 3.4
H -0.6 2.8 2.2
H 1.3 0.4 1.5
H 1.0 1.8 0.5

Product (Å), 15.0 kcal/mol from the start
C 2.6 0.8 -2.2
O 2.6 -0.3 -1.2
C -1.0 -1.2 -1.2
C -0.0 -2.1 -1.6
C -1.5 -1.1 0.2
C -1.3 0.3 0.8
C -1.6 0.6 2.2
C -0.4 1.5 2.3
C 0.2 0.8 1.0
H 2.0 1.6 -1.8
H 2.3 0.4 -3.1
H 3.6 1.1 -2.2
H -1.4 -0.6 -1.9
H 0.4 -2.8 -0.8
H 1.7 -0.6 -1.1
H 0.3 -2.2 -2.6
H -2.6 -1.3 0.2
H -1.0 -1.8 0.9
H -1.8 1.0 0.1
H -1.4 -0.3 2.8
H -2.6 1.0 2.5
H 0.3 1.5 3.2
H -0.7 2.6 2.1
H 0.8 -0.0 1.3
H 0.6 1.4 0.3

Changing bonds at start, saddle and product (Å; atoms numbered as listed): O2-C3 1.42, 1.90, 3.72; C4-H15 1.09, 1.41, 2.35; O2-H15 2.69, 1.25, 0.96